Computed activation energies (gas phase, electronic energies; closed-shell steps only; ±0.7 kcal/mol)

C=C(S)C(=C)C(C)(O)CC
→ CCC(C)(O)C1=C(S)CC1: barrier 39 kcal/mol  (ring closure (ring of 4))
→ CCC(C)(O)/C(C)=C1\CS1: barrier 44 kcal/mol
→ C=C1S[C@]1(C)[C@](C)(O)CC: barrier 49 kcal/mol
→ C=C=C(C)S.CCC(C)=O: barrier 49 kcal/mol
→ C=C(C(C)=S)C(C)(O)CC: barrier 52 kcal/mol  ([1,3] hydrogen shift)
→ C=C(S)[C@]1(C)O[C@]1(C)CC: barrier 66 kcal/mol
→ C=C1[C@H](S)CO[C@]1(C)CC: barrier 67 kcal/mol

CCCC(=O)OC(N)OC
→ CCCC(=O)OC=N.CO: barrier 57 kcal/mol  (loss of methanol)
→ CCC[C@]1(O)N[C@H](OC)O1: barrier 62 kcal/mol
→ C=C.C=C(O)OC(N)OC: barrier 71 kcal/mol  (loss of ethylene)
→ CC/C=C(/O)OC(N)OC: barrier 74 kcal/mol  ([1,3] hydrogen shift)
→ CCC=C=O.COC(N)O: barrier 75 kcal/mol
→ COC(N)OC1(O)CCC1: barrier 94 kcal/mol

CC(=C=CN)C=C=S
→ C/C(C#CN)=C/C=S: barrier 42 kcal/mol  ([1,5] hydrogen shift)

BNC(N)OC
→ C[O+]1[BH2-]NC1N: barrier 22 kcal/mol  (ring closure (ring of 4))
→ COC1N[BH2-][NH2+]1: barrier 22 kcal/mol  (ring closure (ring of 4))
→ [BH2-]=NC([NH3+])OC: barrier 52 kcal/mol  ([1,3] hydrogen shift)
→ BNC=N.CO: barrier 53 kcal/mol  (loss of methanol)
→ B/N=C\N.CO: barrier 53 kcal/mol  (loss of methanol)
→ NC1NBCO1.[H][H]: barrier 58 kcal/mol  (loss of hydrogen)